Isomers by computed energy, eV (gas phase, electronic energies; best shapes found; ±0.03 eV)

C/C=C1\OC(=O)CC1F  0.00
C[C@@H]1C(=O)C[C@@H](F)C1=O  0.08
CCC(=O)C(F)C=C=O  0.86
C/C=C1\OC(O)=CC1F  0.92
C/C=C(\O)C(F)C=C=O  1.26

---

C=C/C=C/C(=O)C(C)CS  0.00
C[C@@H](CS)C(=O)[C@H]1C=CC1  0.54
C[C@@H](CS)[C@@H]1O[C@H]2C=C[C@@H]12  1.63

---

CC(C)(O)C(C)(N)C=O  0.00
CC(C)(O)C(N)CC=O  0.05
CC(C)(O)C(=N)CCO  0.22
CC(C)=C(N)C(O)CO  0.54
CC(C)(O)[C@@]1(N)C[C@H]1O  0.83

---

CC1CC=C(F)C(F)=N1  0.00
CC1=NC(F)=C(F)CC1  0.10
CC1CC=NC(F)=C1F  0.29
CC1C=CC(F)=C(F)N1  0.48
CC1=N[C@@]2(F)[C@H](F)[C@H]2C1  0.72
C=C/C(F)=C(F)\N=C\C  0.85
FC1=C(F)N2CC2CC1  1.14
C[C@@H]1[C@H]2CC(F)=C(F)N12  1.22

---

CC(=O)C1CC=CC(=O)C1  0.00
O=CCC1CC=CC(=O)C1  0.26
O=C1C=CC/C(=C/CO)C1  0.77
O=C1C=CC[C@@H]([C@H]2CO2)C1  1.21
O=C1C[C@@H]2C[C@H](C1)[C@]21CO1  1.66
C=C(C/C=C\C=O)C1CO1  2.44

---

CC(Cl)=C=CCl  0.00
CC1=CC1(Cl)Cl  0.47
CC1=C(Cl)C1Cl  0.51
CC1(Cl)C=C1Cl  0.64

---

C=C(C)C(CO)CC(N)=O  0.00
C[C@@H]1COC(=N)C[C@@H]1CO  0.41
C[C@H](CO)[C@H](C)COC#N  1.15

---

CCC/[N+]([S-])=C(\C)CO  0.00
CCCN1SC1(C)CO  0.24
C=C(CO)N(S)CCC  0.38

---

O=C1C=CCC(C2CCC2)C1  0.00
O[C@@]12C=CC[C@@H](C1)[C@H]1CC[C@H]12  0.01
OC1=CC(C2CCC2)CC=C1  0.55

---

C/C(O)=C\C(Cl)CN  0.00
CC(O)(Cl)/C=C/CN  0.02
C[C@@](O)(Cl)C[C@H]1CN1  0.39
C[C@@]1(Cl)O[C@H]1CCN  0.55